Loss of hydrogen sulfide, calculated reaction energy (gas phase, no zero-point energy; products apart; closed-shell steps only; from a machine-learned potential, ±0.6 kcal/mol)

reaction energy in kcal/mol
C/C(N)=C/CS → C=CC(C)=N.S: 18.0
C[C@H](S)N[C@H](N)CCN → C/C=N\C(N)CCN.S: 20.1
CC(C)(OCF)C(N)S → CC(C)(C=N)OCF.S: 17.1
CC1=NC(S)CN1 → Cc1ncc[nH]1.S: 0.3
CC1=C(CS)CCCC1 → C=C1CCCCC1=C.S: 21.6
C/C=C\[C@](C)(F)C(=O)[C@H](O)S → C/C=C\C(C)(F)C(=O)C=O.S: 17.8
C[C@H](O)[C@H](F)C(=O)S → C[C@@H]1OC(=O)[C@H]1F.S: 18.1
CC1=C(CS)CCCC1 → C=C1CCCC=C1C.S: 16.5
C[C@H](S)O[C@]1(Cl)CCSN1 → C=COC1(Cl)CCSN1.S: 23.0
C[C@]1(S)COC2=C[C@H]21 → C=C1COC2=CC12.S: 24.5
C[C@@H](N)[C@H](C)S → C=CC(C)N.S: 22.8
CCCC(O)(O)C(=O)S → O=C1CCCC1(O)O.S: 9.8